Loss of hydrogen, calculated (gas phase, electronic energies; products apart, ions in contact; closed-shell steps only)

reaction energy, barrier in kcal/mol
COC(O)O[SiH2]C | C[Si@H]1CO[C@H](O)O1.[H][H] | 15.5 ± 0.5 | 77.7 ± 0.5
FC1C=CCC=C1 | Fc1ccccc1.[H][H] | 0.3 ± 0.5 | 51.3 ± 0.5
CCCC(N)C#CO | CCCC(N)=C=C=O.[H][H] | -0.9 ± 0.6 | 72.0 ± 0.6
CN/C(Br)=C(/C)S | C=C(S)/C(Br)=N/C.[H][H] | 26.7 ± 0.5 | 84.9 ± 0.5
C/C(N)=C(\F)C[SiH3] | CC1=C(F)C[SiH2]N1.[H][H] | -0.2 ± 0.5 | 47.8 ± 0.5
C/C(N)=C(\F)C[SiH3] | CC(=N)/C(F)=C\[SiH3].[H][H] | 27.6 ± 0.5 | 67.0 ± 0.5
CO[N+](=O)OCO | CON([O-])[O+]=C=[OH+].[H][H] | 73.8 ± 0.5 | 101.9 ± 0.6
C[C@@H]1O[C@H](C)O1 | C=C1OC(C)O1.[H][H] | 33.4 ± 0.2 | 112.3 ± 0.3
ClCSCCl | Cl/C=[S+]/[CH-]Cl.[H][H] | 74.0 ± 0.4 | 88.2 ± 0.4
COC(N)(OC)C(C)[SiH2]C | CO[C@]1(N)OC[Si@H](C)[C@H]1C.[H][H] | 12.5 ± 0.7 | 84.8 ± 0.7
CCC(O)CP | CCC(=O)CP.[H][H] | 18.8 ± 0.4 | 87.7 ± 0.4
C1CPNN1 | C1=PNNC1.[H][H] | 33.2 ± 0.3 | 91.0 ± 0.4